Computed reactions, easiest found (gas phase, no zero-point energy; relative to separate molecules; products apart, ions in contact; closed-shell steps only)

{
  "reactant": "C=C(Br)C(Br)NC=S",
  "reactions_ev": [
    {
      "product": "Br.C=C(Br)C1N=CS1",
      "barrier": 1.56,
      "reaction_energy": 1.17,
      "error": 0.03,
      "type": "loss of hydrogen bromide"
    },
    {
      "product": "Br.C=C(Br)/C=N/C=S",
      "barrier": 1.62,
      "reaction_energy": 1.05,
      "error": 0.03,
      "type": "loss of hydrogen bromide"
    },
    {
      "product": "C=C(Br)C(Br)/N=C/S",
      "barrier": 1.78,
      "reaction_energy": 0.43,
      "error": 0.03,
      "type": "[1,3] hydrogen shift"
    },
    {
      "product": "N=CSC/C(Br)=C\\Br",
      "barrier": 2.06,
      "reaction_energy": 0.39,
      "error": 0.03,
      "type": "[3,3] sigmatropic shift"
    },
    {
      "product": "Br[C@H]1CSC=N[C@@H]1Br",
      "barrier": 3.07,
      "reaction_energy": -0.5,
      "error": 0.03
    }
  ]
}

{
  "reactant": "COC(=O)C(=C=O)CC(F)(F)F",
  "reactions_ev": [
    {
      "product": "CO/C(O)=C1\\C(=O)C1C(F)(F)F",
      "barrier": 2.73,
      "reaction_energy": 2.17,
      "error": 0.04
    },
    {
      "product": "COC(=O)C(=C=O)C=C(F)F.F",
      "barrier": 3.3,
      "reaction_energy": 1.4,
      "error": 0.04,
      "type": "loss of hydrogen fluoride"
    },
    {
      "product": "COC1OC(=O)/C1=C\\C(F)(F)F",
      "barrier": 5.56,
      "reaction_energy": 1.18,
      "error": 0.04
    }
  ]
}

{
  "reactant": "O=C(Cl)C(=O)C1CCC1",
  "reactions_ev": [
    {
      "product": "O=C(Cl)C1CCC1.[C-]#[O+]",
      "barrier": 1.36,
      "reaction_energy": -0.13,
      "error": 0.03,
      "type": "loss of carbon monoxide"
    },
    {
      "product": "C=C.C=CC(=O)C(=O)Cl",
      "barrier": 2.47,
      "reaction_energy": 1.0,
      "error": 0.09,
      "type": "retro-[2+2] cycloaddition"
    },
    {
      "product": "O=C(Cl)C(O)=C1CCC1",
      "barrier": 3.22,
      "reaction_energy": 0.11,
      "error": 0.03,
      "type": "[1,3] hydrogen shift"
    },
    {
      "product": "C1=CCC1.O=CC(=O)Cl",
      "barrier": 3.3,
      "reaction_energy": 1.6,
      "error": 0.03
    },
    {
      "product": "C1=CCC1.O=C=C(O)Cl",
      "barrier": 3.37,
      "reaction_energy": 2.78,
      "error": 0.03
    },
    {
      "product": "O=C=C1CCC1.O[C]Cl",
      "barrier": 3.49,
      "reaction_energy": 3.41,
      "error": 0.03
    },
    {
      "product": "O=C1[C@@H]2C[C@@H](C2)[C@]1(O)Cl",
      "barrier": 3.84,
      "reaction_energy": 0.01,
      "error": 0.03
    }
  ]
}

{
  "reactant": "C=CO.NCCC=C=O",
  "reactions_ev": [
    {
      "product": "NCC/C=C(\\O)CC=O",
      "barrier": 0.54,
      "reaction_energy": -1.14,
      "error": 0.03,
      "type": "addition"
    },
    {
      "product": "NCCCC(=O)CC=O",
      "barrier": 1.08,
      "reaction_energy": -1.51,
      "error": 0.03,
      "type": "addition"
    },
    {
      "product": "CC(O)C(=O)/C=C\\CN",
      "barrier": 1.72,
      "reaction_energy": -1.3,
      "error": 0.03,
      "type": "addition"
    },
    {
      "product": "CC(O)OC#CCCN",
      "barrier": 1.75,
      "reaction_energy": 0.13,
      "error": 0.03,
      "type": "addition"
    }
  ]
}

{
  "reactant": "CC1(SS)CCNN1",
  "reactions_ev": [
    {
      "product": "CC1=NNCC1.SS",
      "barrier": 1.59,
      "reaction_energy": 0.42,
      "error": 0.03
    },
    {
      "product": "CC1([S-])CCN[NH+]1S",
      "barrier": 2.16,
      "reaction_energy": 1.79,
      "error": 0.02,
      "type": "[1,3] shift of a group"
    },
    {
      "product": "C[C@H]1NNC[C@H]1SS",
      "barrier": 3.21,
      "reaction_energy": 0.1,
      "error": 0.02
    }
  ]
}

{
  "reactant": "CCSN(OC)C(C)N",
  "reactions_ev": [
    {
      "product": "CC=N.CCSNOC",
      "barrier": 2.63,
      "reaction_energy": 0.88,
      "error": 0.03
    }
  ]
}

{
  "reactant": "C=[N+]=[N-].CC(=C=O)CC(=O)O",
  "reactions_ev": [
    {
      "product": "C/C(CC(=O)O)=C1\\CN=NO1",
      "barrier": 0.32,
      "reaction_energy": -0.68,
      "error": 0.03,
      "type": "[3+2] cycloaddition"
    },
    {
      "product": "C/C(CC(=O)O)=C1/CN=NO1",
      "barrier": 0.37,
      "reaction_energy": -0.67,
      "error": 0.03,
      "type": "[3+2] cycloaddition"
    },
    {
      "product": "CC1(CC(=O)O)CN=NC1=O",
      "barrier": 1.12,
      "reaction_energy": -1.95,
      "error": 0.03,
      "type": "[3+2] cycloaddition"
    }
  ]
}

{
  "reactant": "C=CC=O.[CH2-][S+](C)C",
  "reactions_ev": [
    {
      "product": "C[S+](C)CC/C=C\\[O-]",
      "barrier": 0.17,
      "reaction_energy": -1.13,
      "error": 0.02,
      "type": "addition"
    },
    {
      "product": "C=C=C[O-].C[S+](C)C",
      "barrier": 1.06,
      "reaction_energy": 0.45,
      "error": 0.03,
      "type": "hydrogen transfer between molecules"
    },
    {
      "product": "C=CC(C)O[S+]([CH2-])C",
      "barrier": 1.88,
      "reaction_energy": -0.78,
      "error": 0.03
    }
  ]
}